Isomers, calculated energies in kcal/mol (electronic energies, gas phase; best shapes found)

isomer,energy
O=C1C=N[C@H](O)[C@H]1S,0.0
O[C@H]1C=N[C@H](O)C1=S,13.7 ± 0.6
N=CC(O)C(=S)C=O,17.3 ± 0.6
C#[N+]C(O)/C([S-])=C\O,66.8 ± 2.1

---

isomer,energy
C=C1C=[N+](C#N)C(=N)[N-]1,0.0
[C-]#[N+]C(=N)N(C#N)C=C,1.0 ± 0.7
N#C/N=C1\CC1N=C=N,13.1 ± 0.7
N#CN1C(=N)N=C2CC21,24.9 ± 0.7

---

isomer,energy
CC1CC(Cl)=CO1,0.0
CC1C/C1=C(/O)Cl,25.7 ± 0.5
CC(O)CC#CCl,28.5 ± 0.5

---

isomer,energy
C/N=C/C(N)(F)Cl,0.0
C=NCC(N)(F)Cl,0.8 ± 0.5
N[C@@]1(F)CN[C@@H]1Cl,7.4 ± 0.5
N[C@](F)(Cl)[C@@H]1CN1,8.7 ± 0.5
[CH2-]/[NH+]=C/C(N)(F)Cl,28.3 ± 0.5

---

isomer,energy
C/C=C/C(=C\S)C(C)C(C)=O,0.0
C=C1O[C@H](C)C/C(=C\S)[C@@H]1C,3.0 ± 0.8
C#C[C@@H](C)/C(=C/S)C[C@@H](C)O,31.5 ± 0.8

---

isomer,energy
CC1CCC(CCC=O)=N1,0.0
C=C1CCC(C)N1CC=O,13.2 ± 0.7
C[C@H]1CC[C@H]2C[C@@H]3O[C@@H]3N21,21.3 ± 0.7
C=C1CC[C@H](C)N1[C@@H]1CO1,32.7 ± 0.7
[CH-]=C1CCC(C)[NH+]1C1CO1,102.9 ± 0.7

---

isomer,energy
CC(=O)OC(S)/C=C/S,0.0
C[C@]1(O)O[C@@H](S)C=C1S,2.6 ± 0.6
CC(O)(O)/C(S)=C\C=S,11.3 ± 0.6
CC(=O)/C(S)=C\C(O)S,11.6 ± 0.6
C[C@]12O[C@@H](S)C[C@@]1(S)O2,18.4 ± 0.6
C=C(O)/C(S)=C\C(O)S,22.3 ± 0.6

---

isomer,energy
C/N=C\CC(CNC)C(C)=O,0.0
C=CN(C)C(CNC)C(C)=O,4.9 ± 0.8
C=CN(C)O/C(C)=C\CNC,52.6 ± 0.8

---

isomer,energy
C=C1CC(=O)C(CC)C1,0.0
CCC(C)c1ccco1,0.3 ± 0.4
C#CCC(=O)C(C)CC,30.8 ± 0.4
C#C/C=C(\O)C(C)CC,33.5 ± 0.4
C#C/C=C(/O)C(C)CC,36.8 ± 0.4
C#CC/C(O)=C(/C)CC,41.1 ± 0.4
CC[C@H](C)[C@@H]1C=C=CO1,72.2 ± 0.4
CC[C@H](C)[C@H]1C=C=CO1,72.8 ± 0.4

---

isomer,energy
CC(CS)C(=N)Br,0.0
C[C@]1([C@@H](N)Br)CS1,2.3 ± 0.5
C/C(CS)=C(/N)Br,7.0 ± 0.5